Computed reactions and their energies (electronic energies, gas phase; reactants and products apart; closed-shell steps only; machine-learned potential, ±0.6 kcal/mol)

product, reaction energy (kcal/mol)

From C/N=C1\CCN1.O=C1C=C1Br
CN(C1=[NH+]CC1)C1C([O-])=C1Br	-11.4  (addition)
CN(C1=CCN1)[C@H]1C(=O)[C@@H]1Br	-4.9  (addition)
C=N[C@]1([C@@]2(Br)CC2=O)CCN1	-18.3  (addition)
C=N[C@]1([C@@H]2C(=O)[C@H]2Br)CCN1	-18.4  (addition)
CN(C1=CCN1)C1(O)C=C1Br	+6.1  (addition)
C=N[C@]1([C@]2(O)C=C2Br)CCN1	-4.9  (addition)

From NC/C(=C\O)OCO
C=O.NCC(=O)CO	+3.9  (loss of formaldehyde)
C=O.NC/C(O)=C\O	+15.6  (loss of formaldehyde)

From OC[C@H]1CC[C@H]1F
F.OCC1C=CC1	+20.3  (loss of hydrogen fluoride)
C=C.OC/C=C\F	+27.3  (retro-[2+2] cycloaddition)
C=CCO.C=CF	+26.2  (retro-[2+2] cycloaddition)
C=C(F)C(C)CO	-4.5
C=O.FC1CCC1	+20.8  (loss of formaldehyde)

From [BH3-][N+](=C)CC(F)F
BN(C)CC(F)F	-30.1  ([1,3] hydrogen shift)
F.[BH3-][N+](=C)/C=C/F	+21.7  (loss of hydrogen fluoride)
F.[BH3-][N+](=C)/C=C\F	+24.0  (loss of hydrogen fluoride)
BN=C.CC(F)F	-7.7
C=[N+]([BH2-]F)CCF	-38.1
C=[N+]1[BH2-]C(F)C1.F	+12.5  (loss of hydrogen fluoride)

From C=N[C@H](OCN(C)O)[C@H](C)N
C[C@H](N)[C@@H]1NCON(C)CO1	-11.3
C=NCO[C@@H](N=C)[C@H](C)N.O	-18.0  (loss of water)
C=N[C@H](O/C=N\C)[C@H](C)N.O	-27.5  (loss of water)
C=N[C@H]([OH+][CH2-])[C@H](C)N.CN=O	+108.4

From C=C=C=C=NO.NCC=O
NCC1OCC#C/C1=N\O	-4.3  ([4+2] cycloaddition)

From C[C@]1(F)C=CO[C@H](N)C1
CC(F)(CC=N)CC=O	+9.2
CC(F)(/C=C\O)CC=N	+16.8
CC(C)(F)/C=C\OC=N	+15.7

From C#CC(O)(CC)CN=N
C=NNC=C=C(O)CC	-5.1  ([3,3] sigmatropic shift)
C#CC(C)(O)CC.N#N	-56.6  (loss of nitrogen)
C#C/C(O)=C/C.C=NN	+15.5
C=C.C=C=C(O)CN=N	+25.0  (loss of ethylene)
C#C/C(=C/C)CN=N.O	+9.8  (loss of water)
CCC1(O)C=CNN=C1	-45.8